Easiest reactions found, calculated (electronic energies, gas phase; products apart)

Reactions of O=[N+]([O-])/C=C/CS
1. [O-]/[N+](O)=C/C1CS1; Ea = 41 ± 1 kcal/mol; reaction energy 9 ± 1 kcal/mol
2. [O-][N+]1=CC(CS)O1; Ea = 52 ± 1 kcal/mol; reaction energy 19 ± 1 kcal/mol  (ring closure (ring of 4))
3. [O-][N+]([O-])=CCC=[SH+]; Ea = 61 ± 1 kcal/mol; reaction energy 58 ± 2 kcal/mol  ([1,2] hydrogen shift)
4. O=NO/C=C/CS; Ea = 61 ± 1 kcal/mol; reaction energy 1 ± 1 kcal/mol  ([1,2] shift of a group)
5. [O-][N+](O)=C=CCS; Ea = 63 ± 1 kcal/mol; reaction energy 39 ± 1 kcal/mol  ([1,3] hydrogen shift)


Reactions of CC(=O)N/C=C\CS
1. C=C/C=N/C(C)=O.S; Ea = 41 ± 1 kcal/mol; reaction energy 26 ± 1 kcal/mol  (loss of hydrogen sulfide)
2. C/C(O)=N\C=C/CS; Ea = 45 ± 1 kcal/mol; reaction energy 12 ± 1 kcal/mol  ([1,3] hydrogen shift)
3. CC(=O)/N=C/CCS; Ea = 46 ± 1 kcal/mol; reaction energy 7 ± 1 kcal/mol
4. CC(=O)NCC1CS1; Ea = 63 ± 1 kcal/mol; reaction energy -1 ± 1 kcal/mol
5. C=C=O.N/C=C\CS; Ea = 79 ± 1 kcal/mol; reaction energy 40 ± 1 kcal/mol  (loss of ketene)
6. CC=O.N=C/C=C\S; Ea = 83 ± 1 kcal/mol; reaction energy 38 ± 1 kcal/mol  (loss of acetaldehyde)
7. C=C=O.N=CCCS; Ea = 87 ± 1 kcal/mol; reaction energy 41 ± 1 kcal/mol  (loss of ketene)